Lowest calculated barriers found (gas phase, electronic energies; products apart; closed-shell steps only; from a machine-learned potential)

Reactions of CN1COC(=O)C1(F)C#N
- C=NCOC(=O)C(F)=C=N: energy change 154 ± 3 kJ/mol, barrier 302 ± 3 kJ/mol
- C/N=C/OC(=O)C(F)=C=N: energy change 147 ± 3 kJ/mol, barrier 331 ± 3 kJ/mol
- CN(C=O)C(F)(C#N)C=O: energy change 27 ± 3 kJ/mol, barrier 332 ± 3 kJ/mol
- C=NCO/C(O)=C(\F)C#N: energy change 142 ± 3 kJ/mol, barrier 352 ± 3 kJ/mol

* * *

Reactions of C=CC(C)(C)Cl
- CC(C)=CCCl: energy change 2 ± 2 kJ/mol, barrier 201 ± 2 kJ/mol  ([1,3] shift of a group)
- C=CC(=C)C.Cl: energy change 68 ± 2 kJ/mol, barrier 202 ± 2 kJ/mol  (loss of hydrogen chloride)
- CC1(C)CC1Cl: energy change 34 ± 2 kJ/mol, barrier 237 ± 2 kJ/mol
- C=C=C(C)C.Cl: energy change 123 ± 2 kJ/mol, barrier 262 ± 2 kJ/mol  (loss of hydrogen chloride)
- C=CC(C)CCl: energy change 13 ± 2 kJ/mol, barrier 296 ± 2 kJ/mol

* * *

Reactions of COC(C)(/C=C/CCl)SC
- C=S.CO/C(C)=C\CCCl: energy change 110 ± 3 kJ/mol, barrier 170 ± 3 kJ/mol
- C=S.CO/C(C)=C/CCCl: energy change 102 ± 3 kJ/mol, barrier 172 ± 3 kJ/mol
- C=O.CS/C(C)=C\CCCl: energy change 46 ± 3 kJ/mol, barrier 210 ± 3 kJ/mol  (loss of formaldehyde)
- C=C(/C=C/CCl)SC.CO: energy change 71 ± 3 kJ/mol, barrier 280 ± 3 kJ/mol  (loss of methanol)
- CO.CS/C(C)=C\C=C\Cl: energy change 61 ± 3 kJ/mol, barrier 355 ± 3 kJ/mol  (loss of methanol)
- CCSC(C)(O)/C=C/CCl: energy change -40 ± 3 kJ/mol, barrier 428 ± 9 kJ/mol

* * *

Reactions of COC1CCN=C1N
- COC1CCNC1=N: energy change 15 ± 2 kJ/mol, barrier 229 ± 2 kJ/mol  ([1,3] hydrogen shift)
- C=O.NC1=CCCN1: energy change 102 ± 2 kJ/mol, barrier 258 ± 2 kJ/mol  (loss of formaldehyde)
- C=N[C@@]1(N)C[C@@H]1OC: energy change 166 ± 2 kJ/mol, barrier 306 ± 2 kJ/mol  ([1,3] shift of a group)
- COC1=C(N)NCC1: energy change 69 ± 2 kJ/mol, barrier 387 ± 2 kJ/mol
- C=NC(N)C(=C)OC: energy change 126 ± 2 kJ/mol, barrier 417 ± 3 kJ/mol
- COCCCN=C=N: energy change 84 ± 2 kJ/mol, barrier 422 ± 2 kJ/mol
- C[OH+][CH-]CCN=C=N: energy change 414 ± 2 kJ/mol, barrier 422 ± 2 kJ/mol

* * *

Reactions of N/C=C1\OCOC1CS
- C=O.[NH2+]=C/C([O-])=C\CS: energy change 156 ± 3 kJ/mol, barrier 174 ± 3 kJ/mol  (retro-[3+2] cycloaddition)
- N[C@@H]1SC[C@H]2OCO[C@H]12: energy change -9 ± 3 kJ/mol, barrier 181 ± 3 kJ/mol
- NC[C@@]12OCO[C@@H]1CS2: energy change -16 ± 3 kJ/mol, barrier 191 ± 3 kJ/mol
- C=S.NCC1=COCO1: energy change 146 ± 3 kJ/mol, barrier 197 ± 3 kJ/mol
- N[C@@H]1SC[C@@H]2OCO[C@@H]21: energy change -54 ± 3 kJ/mol, barrier 198 ± 3 kJ/mol
- C=S.N/C=C1/COCO1: energy change 130 ± 3 kJ/mol, barrier 338 ± 3 kJ/mol

* * *

Reactions of CS[C@@H]1[C@H](Br)CP[C@H]1S
- Br.CS[C@@H]1C=CP[C@H]1S: energy change 82 ± 3 kJ/mol, barrier 214 ± 3 kJ/mol  (loss of hydrogen bromide)
- CS[C@H]1C=PC[C@H]1Br.S: energy change 71 ± 3 kJ/mol, barrier 264 ± 3 kJ/mol  (loss of hydrogen sulfide)
- CSC1=CPCC1Br.S: energy change 56 ± 3 kJ/mol, barrier 275 ± 3 kJ/mol  (loss of hydrogen sulfide)
- CS.SC1=CC(Br)CP1: energy change 73 ± 3 kJ/mol, barrier 293 ± 3 kJ/mol  (loss of methanethiol)
- CSCC(Br)CPC=S: energy change 66 ± 3 kJ/mol, barrier 328 ± 3 kJ/mol